[R]CC(=C)O (loss of water): calculated barriers for 32 substituents R (electronic energies, gas phase; products apart; closed-shell steps only; lowest routes found; ±0.5 kcal/mol)

R = trimethylsilyl: C=C(O)C[Si](C)(C)C → C=C=C[Si](C)(C)C.O

| R | barrier (kcal/mol) | reaction energy (kcal/mol) |
|---|---|---|
| cyano | 75 | 30 |
| silyl | 77 | 27 |
| trifluoromethyl | 77 | 31 |
| dihydroxyboryl | 77 | 25 |
| trimethylsilyl | 78 | 27 |
| difluoromethyl | 79 | 31 |
| mercapto | 80 | 31 |
| methylthio | 80 | 30 |
| 2-thienyl | 80 | 27 |
| dimethylphosphino | 81 | 28 |
| bromo | 82 | 32 |
| methoxymethyl | 83 | 32 |
| chloro | 84 | 32 |
| cyanomethyl | 84 | 31 |
| fluoromethyl | 85 | 31 |
| tert-butyl | 85 | 28 |
| chloromethyl | 86 | 31 |
| trifluoromethoxy | 86 | 33 |
| H | 86 | 31 |
| allyl | 86 | 30 |
| cyclopropyl | 86 | 29 |
| ethyl | 86 | 29 |
| methyl | 87 | 30 |
| amino | 87 | 30 |
| isopropyl | 87 | 30 |
| dimethylamino | 88 | 30 |
| aminomethyl | 88 | 30 |
| cyclobutyl | 88 | 29 |
| 2-hydroxyethyl | 89 | 30 |
| hydroxymethyl | 89 | 31 |
| fluoro | 90 | 33 |
| hydroxy | 90 | 30 |